Computed activation energies (electronic energies, gas phase; relative to separate molecules; machine-learned potential, ±3 kJ/mol)

C=C(C)C(=C)F.FCC1=C(S)C1
- CC1=C(F)C[C@]2(S)C[C@]2(CF)C1: Ea = 52 kJ/mol
- CC1=C(F)C[C@]2(CF)C[C@]2(S)C1: Ea = 69 kJ/mol
- C=C(F)C(C)(C)C1(CF)CC1=S: Ea = 95 kJ/mol
- CC(C)=C(F)CSC1=C(CF)C1: Ea = 131 kJ/mol


N[C@H]1[C@H](S)[C@]1(CO)CS
- [NH2+]=CC(CO)(C[S-])CS: Ea = 215 kJ/mol
- C=S.N/C=C(\CO)CS: Ea = 230 kJ/mol
- N[C@@H](C=S)[C@@H](CO)CS: Ea = 236 kJ/mol
- N[C@@H](CS)[C@H](C=O)CS: Ea = 310 kJ/mol
- C=S.N[C@H]1[C@H](S)[C@H]1CO: Ea = 362 kJ/mol